Calculated relative energies of isomers, kJ/mol (gas phase, electronic energies; best shapes found; ±2 kJ/mol)

isomer,energy
CC(C)C(=O)OCON,0
CC(C)C1(O)NOCO1,26
CC(C)=C(O)OCON,112

---

isomer,energy
COP(=O)(OC)OCO,0
COCOP(=O)(O)OC,7
COP1(O)(OCO)CO1,204

---

isomer,energy
CC(=O)CSSCF,0
O=CCCSSCF,27
OC/C=C\SSCF,74
OC/C=C/SSCF,78
FCSSCC1CO1,113
C=CCOS(=S)CF,180

---

isomer,energy
C=N/C=N/C(C)F,0
C=N/C=N\C(C)F,10
CC(F)N1C=NC1,41

---

isomer,energy
NO[C@@]12CCO[C@@H](CO1)C2,0
NOC1(CCO)CC=CO1,25
NOC1=CCOC(CO)C1,43
NOC1=CC(CO)OCC1,51
CC1COC(ON)=CCO1,79

---

isomer,energy
O=C(CO)C(=O)NO,0
O=C(CO)/C(O)=N/O,10
O=CCO/C(O)=N/O,43
O=C1COC1(O)NO,99
O[C@@]12CO[C@]1(O)NO2,154